Calculated reactions (gas phase, no zero-point energy; closed-shell steps only; from a machine-learned potential, ±1.4 kJ/mol)

CCC(/C(C)=[CH:2]\[CH3:1])=[O:3] → CCC1=C(C)[CH2:2][CH2:1][O:3]1 (rearrangement): broken C1–H4; formed C1–O3, C2–H4; ΔE = +7 kJ/mol   activation energy 302 kJ/mol